Calculated reactions, lowest barriers found (electronic energies, gas phase; reactants and products apart)

reactant: N=C/C(Cl)=C/N.O=c1onns1
product: N/C=C(Cl)/C=N/C1(O)ON=NS1
barrier: 37.0 ± 0.8 kcal/mol
reaction energy: -2.4 ± 0.9 kcal/mol

reactant: N=C/C(Cl)=C/N.O=c1onns1
product: NC1C(Cl)=CNN2OC(=O)SN12
barrier: 44.1 ± 0.9 kcal/mol
reaction energy: 23.9 ± 0.8 kcal/mol

reactant: N=C/C(Cl)=C/N.O=c1onns1
product: N=CC(Cl)(C=N)N1NSC(=O)O1
barrier: 48.8 ± 0.8 kcal/mol
reaction energy: 18.9 ± 0.8 kcal/mol

reactant: N=C/C(Cl)=C/N.O=c1onns1
product: N=CC(Cl)(C=N)C1(O)ON=NS1
barrier: 48.8 ± 0.9 kcal/mol
reaction energy: 7.4 ± 0.8 kcal/mol

reactant: N=C/C(Cl)=C/N.O=c1onns1
product: N=C=C(Cl)C(N)N1NSC(=O)O1
barrier: 63.6 ± 0.9 kcal/mol
reaction energy: 26.4 ± 0.8 kcal/mol

reactant: N=C/C(Cl)=C/N.O=c1onns1
product: N=CC(Cl)(C=N)OC1ON=NS1
barrier: 72.7 ± 0.8 kcal/mol
reaction energy: 17.7 ± 0.8 kcal/mol

* * *

reactant: C[C@@H]1N[C@@H](OF)C[C@@H]1O
product: C[C@@H]1NC(=O)C[C@@H]1O.F
barrier: 42.6 ± 2.1 kcal/mol
reaction energy: -88.7 ± 0.6 kcal/mol

reactant: C[C@@H]1N[C@@H](OF)C[C@@H]1O
product: C[C@@H]1N=CC[C@@H]1O.OF
barrier: 45.0 ± 0.6 kcal/mol
reaction energy: 20.8 ± 0.6 kcal/mol

reactant: C[C@@H]1N[C@@H](OF)C[C@@H]1O
product: C[C@H]1C=C[C@H](OF)N1.O
barrier: 66.3 ± 0.6 kcal/mol
reaction energy: 15.2 ± 0.6 kcal/mol

reactant: C[C@@H]1N[C@@H](OF)C[C@@H]1O
product: CCNC(CC=O)OF
barrier: 90.1 ± 0.6 kcal/mol
reaction energy: 13.3 ± 0.6 kcal/mol

reactant: C[C@@H]1N[C@@H](OF)C[C@@H]1O
product: C[C@@H](C=O)N[C@H](C)OF
barrier: 91.1 ± 0.6 kcal/mol
reaction energy: 11.2 ± 0.6 kcal/mol